[R]C=CO with phenol ([4+2] cycloaddition): computed barriers against R (electronic energies, gas phase; relative to separate molecules; lowest routes found; ±0.8 kcal/mol)

R = bromo: O/C=C/Br.Oc1ccccc1 → O[C@H]1[C@@H]2C=C[C@@](O)(C=C2)[C@@H]1Br

| R | barrier (kcal/mol) | reaction energy (kcal/mol) |
|---|---|---|
| bromo | 35.5 | -0.8 |
| amino | 36.6 | -0.7 |
| methylthio | 37.0 | +4.5 |
| fluoro | 37.6 | -3.5 |
| methylsulfinyl | 38.3 | +0.2 |